[1,2] hydrogen shift, calculated (gas phase, no zero-point energy; closed-shell steps only)

(reaction energy; kcal/mol)
O=C=CS → [O-]C=C=[SH+]: +44.3 ± 0.3
NCN=C=C(Br)Br → N/C=[NH+]\[C-]=C(Br)Br: +11.2 ± 0.5
C=C1CC[SiH2]N=C1C → C=C1CC[SiH]=[NH+][C-]1C: +28.3 ± 0.6
CC1=NNCC1F → CC1=[NH+][N-]CC1F: +21.8 ± 0.5
O=C=C[SiH3] → [O+]#CC[SiH2-]: +41.6 ± 0.3
O=C=Cc1ccncc1 → O=C=Cc1c[c-][nH+]cc1: +42.3 ± 0.6